Partners for C#CCC=C: lowest computed barriers found (gas phase, no zero-point energy; relative to separate molecules; machine-learned potential)

| partner | products | barrier (kJ/mol) | reaction energy (kJ/mol) |
|---|---|---|---|
| ozone | C#CCC1COOO1 | 18 ± 2 | -239 ± 1 |
| isoprene | C=CCC1=CCC(C)=CC1 | 110 ± 2 | -249 ± 2 |
| pyridine | C#CC[C@@H]1C[C@H]2C=C[C@@H]1C=N2 | 123 ± 3 | -28 ± 3 |
| boron trifluoride | C=CC/C(F)=C/B(F)F | 127 ± 3 | -3 ± 3 |
| phenol | C=CCC(=C)C1C=CC=CC1=O | 143 ± 2 | -78 ± 2 |